Computed activation energies (gas phase, no zero-point energy; relative to separate molecules; from a machine-learned potential)

product, barrier (eV)

C=C(S)C(C)(O)F
C=C(S)C(C)=O.F	1.77 ± 0.02
CC(=S)C(C)(O)F	2.55 ± 0.02
C=C(F)C(=C)S.O	3.41 ± 0.02
C=CS.CC(=O)F	3.62 ± 0.02

---

C=CC1=C=C(C)CCC1
CC1=C2CC=C2CCC1	0.87 ± 0.02
C/C=C1/C2=C(C)CCC21	2.68 ± 0.09

---

C#CC(=N)Br.ClC1=[C-][S+]=CC1
[NH-]C(Br)=C=CC1=C(Cl)CC=[S+]1	0.17 ± 0.03
C=C(C(=N)Br)c1sccc1Cl	0.94 ± 0.03

---

C/C=C(/CBr)OCC
C=C.CCC(=O)CBr	2.08 ± 0.02
C/C=C/CBr.CC=O	4.59 ± 0.03